Computed reactions and their energies (electronic energies, gas phase; products apart, ions in contact; from a machine-learned potential, ±2 kJ/mol)

From CNCC(N)(S)C#N
1. CNCC([NH3+])([S-])C#N; reaction energy 59 kJ/mol  ([1,3] hydrogen shift)
2. CNCC(=N)C#N.S; reaction energy 59 kJ/mol  (loss of hydrogen sulfide)
3. C=NC.N=C=C(N)S; reaction energy 195 kJ/mol
4. CNCC1(N)SC1=N; reaction energy 51 kJ/mol
5. CNC.N#CC(N)=S; reaction energy 41 kJ/mol  (loss of dimethylamine)


From NC(Cl)C1CC1
1. Cl.N=CC1CC1; reaction energy 70 kJ/mol  (loss of hydrogen chloride)
2. C1=CNCC1.Cl; reaction energy 17 kJ/mol  (loss of hydrogen chloride)
3. Cl.NC=C1CC1; reaction energy 128 kJ/mol  (loss of hydrogen chloride)


From OC1(F)CCNCO1
1. F.O=C1CCNCO1; reaction energy 31 kJ/mol  (loss of hydrogen fluoride)
2. F.[CH]NCCC(=O)O; reaction energy 188 kJ/mol  (loss of hydrogen fluoride)
3. O=C(F)CCNCO; reaction energy 22 kJ/mol
4. C=NCCC(O)(O)F; reaction energy 36 kJ/mol
5. FC1=CCNCO1.O; reaction energy 121 kJ/mol  (loss of water)
6. CCNCOC(=O)F; reaction energy -3 kJ/mol
7. OCNC/C=C(\O)F; reaction energy 125 kJ/mol


From C/C=C(\C=O)OF
1. CC(F)C(=O)C=O; reaction energy -344 kJ/mol  ([1,3] shift of a group)
2. C[C@@H]1O[C@]1(F)C=O; reaction energy -278 kJ/mol
3. C=CC(=O)C=[OH+].[F-]; reaction energy 23 kJ/mol  (loss of fluoride)


From CC/C=C/SC(C)[SiH3]
1. C=C[SiH3].CCCC=S; reaction energy 98 kJ/mol
2. CC/C=C/S[SiH2]CC; reaction energy -102 kJ/mol
3. CC/C=C/S.CC=[SiH2]; reaction energy 176 kJ/mol


From C/N=N\C(=S)O[SiH3]
1. C=N/N=C(\S)O[SiH3]; reaction energy -57 kJ/mol  ([1,5] hydrogen shift)
2. CN1N=C(O[SiH3])S1; reaction energy 23 kJ/mol  (ring closure (ring of 4))
3. C[NH+]1N=C([S-])O[SiH2]1; reaction energy -66 kJ/mol
4. C=[NH+]/N=C(\[S-])O[SiH3]; reaction energy -41 kJ/mol  ([1,2] hydrogen shift)